Calculated reactions, lowest barriers found (electronic energies, gas phase; relative to separate molecules; products apart, ions in contact; closed-shell steps only)

C=CC1NCOC1=C
- C=CC(N=C)C(=C)O: barrier 49.9 ± 0.6 kcal/mol, energy change +8.0 ± 0.6 kcal/mol
- C=CC(N=C)C(C)=O: barrier 50.2 ± 0.6 kcal/mol, energy change -2.5 ± 0.6 kcal/mol
- C1N[C@H]2[C@@H]3CC[C@@]32O1: barrier 64.7 ± 0.6 kcal/mol, energy change +20.2 ± 0.6 kcal/mol
- C#C.CC1=CNCO1: barrier 72.2 ± 0.6 kcal/mol, energy change +39.5 ± 0.6 kcal/mol
- C=C(/C=C/C)OC=N: barrier 87.3 ± 0.6 kcal/mol, energy change -1.9 ± 0.6 kcal/mol
- C#CC(C=C)NCO: barrier 87.6 ± 0.6 kcal/mol, energy change +29.3 ± 0.6 kcal/mol

CC[C@](C)(N)[C@@H](C)O
- C=CC(C)(N)CC.O: barrier 68.6 ± 0.6 kcal/mol, energy change +14.8 ± 0.6 kcal/mol
- C=C(N)CC.CCO: barrier 82.6 ± 2.1 kcal/mol, energy change +21.9 ± 0.6 kcal/mol
- C.CCC(C)(N)C=O: barrier 89.1 ± 0.6 kcal/mol, energy change +9.7 ± 0.6 kcal/mol
- CC=O.CCC(C)N: barrier 94.3 ± 0.6 kcal/mol, energy change +14.8 ± 0.6 kcal/mol
- CC.CC(=N)C(C)O: barrier 98.3 ± 0.6 kcal/mol, energy change +12.3 ± 0.6 kcal/mol
- C=C(N)C(C)O.CC: barrier 108.8 ± 0.6 kcal/mol, energy change +17.7 ± 0.6 kcal/mol

CC/C=C(\C)C(N)=O
- CC/C=C(\C)C(=N)O: barrier 44.0 ± 0.6 kcal/mol, energy change +10.2 ± 0.6 kcal/mol
- CCC(N)C(C)=C=O: barrier 62.1 ± 0.6 kcal/mol, energy change +24.5 ± 0.6 kcal/mol
- CCCC1(C)NC1=O: barrier 70.3 ± 0.6 kcal/mol, energy change +32.4 ± 0.6 kcal/mol
- C/C=C\CC.N=C=O: barrier 76.1 ± 0.6 kcal/mol, energy change +18.8 ± 0.6 kcal/mol

C[Si](C)(Cl)CCCl.[SiH4]
- C[SiH](C)CCCl.[SiH3]Cl: barrier 48.1 ± 0.6 kcal/mol, energy change +6.0 ± 0.6 kcal/mol
- C[Si](Cl)(C[SiH3])CCCl.[H][H]: barrier 77.4 ± 0.6 kcal/mol, energy change +3.5 ± 0.6 kcal/mol
- C[Si](C)(Cl)C([SiH3])CCl.[H][H]: barrier 79.3 ± 0.6 kcal/mol, energy change +4.3 ± 0.6 kcal/mol

CCC(OC)/C(F)=C(/C)Cl
- C=O.CC/C=C(\F)C(C)Cl: barrier 51.1 ± 0.7 kcal/mol, energy change +9.5 ± 0.7 kcal/mol
- C=O.CC/C=C(/F)C(C)Cl: barrier 62.7 ± 0.7 kcal/mol, energy change +10.9 ± 0.7 kcal/mol
- C=C.CO/C=C(\F)C(C)Cl: barrier 63.9 ± 0.7 kcal/mol, energy change +29.3 ± 0.7 kcal/mol
- CCC(=C=C(C)Cl)OC.F: barrier 78.1 ± 0.7 kcal/mol, energy change +19.8 ± 0.7 kcal/mol
- C/C=C(\F)C(CC)OCCl: barrier 81.9 ± 0.7 kcal/mol, energy change -4.7 ± 0.7 kcal/mol
- C=C=C(F)C(CC)OC.Cl: barrier 81.9 ± 0.7 kcal/mol, energy change +34.5 ± 0.7 kcal/mol
- CC[C@H]1OC[C@]1(F)[C@@H](C)Cl: barrier 103.1 ± 0.7 kcal/mol, energy change -4.7 ± 0.7 kcal/mol

CC(S)NSN(C)OC#N
- CC([S-])[NH2+]SN(C)OC#N: barrier 40.8 ± 0.7 kcal/mol, energy change +34.6 ± 0.7 kcal/mol

O=C(O)C[C+]1CCCC1
- OC(=[OH+])CC1=CCCC1: barrier 3.7 ± 0.4 kcal/mol, energy change -9.1 ± 0.4 kcal/mol
- O.[O+]#CCC1=CCCC1: barrier 19.0 ± 0.4 kcal/mol, energy change +7.5 ± 0.4 kcal/mol
- [OH+]=C1CC(C2CCC2)O1: barrier 28.4 ± 0.4 kcal/mol, energy change +21.8 ± 0.4 kcal/mol

BC.C[Si](C)(Cl)CC(F)F
- CBC[Si](C)(Cl)CC(F)F.[H][H]: barrier 22.2 ± 0.7 kcal/mol, energy change -1.5 ± 0.7 kcal/mol
- BC[Si](C)(Cl)CC(F)F.C: barrier 31.2 ± 0.7 kcal/mol, energy change -4.1 ± 0.7 kcal/mol